Loss of hydrogen: 12 computed examples (gas phase, no zero-point energy; products apart, ions in contact; closed-shell steps only; machine-learned potential)

barrier, reaction energy in kJ/mol
C/C(Br)=C\CO | C=C(Br)/C=C/O.[H][H] | 272 ± 2 | 124 ± 2
CC1(CO)[C@H](O)CC[C@H]1O | C[C@]1(CO)C(=O)CC[C@H]1O.[H][H] | 386 ± 2 | 87 ± 2
CO/C(O)=C1\CCSC1 | COC(=O)C1=CSCC1.[H][H] | 195 ± 3 | 6 ± 3
O=C1[BH2-][OH+]C1 | O=C1BOC1.[H][H] | 150 ± 2 | 3 ± 2
CCOCCBr | C=COCCBr.[H][H] | 473 ± 2 | 144 ± 2
C=COPO | C=COP=O.[H][H] | 263 ± 2 | 41 ± 1
C[SiH2]C(Cl)(Cl)C(C)C | C[C@H]1C[Si@@H](C)C1(Cl)Cl.[H][H] | 338 ± 2 | 117 ± 2
CC(O)O[SiH2]O | CC(O)O[SiH]=O.[H][H] | 253 ± 2 | 171 ± 2
OC(Br)=C1CCC1 | O=C(Br)C1=CCC1.[H][H] | 246 ± 2 | 70 ± 2
C=C1CC=C2CNCC12 | C=C1C=CC2=C1CNC2.[H][H] | 279 ± 3 | 117 ± 3
CPC(C)=C=N | C/P=C(\C)C#N.[H][H] | 220 ± 2 | 46 ± 2
CC(C)(C)OC=[OH+] | CC/C(C)=[O+]\[C]O.[H][H] | 477 ± 1 | 336 ± 1